Lowest calculated barriers found (gas phase, no zero-point energy; products apart; closed-shell steps only; machine-learned potential)

reaction, reaction energy, barrier (kcal/mol)
CCCC(N)C=O>>C=CC.N/C=C/O  34 ± 1  62 ± 1
CCCC(N)C=O>>CC/C=C/C=O.N  11 ± 1  69 ± 1
CCCC(N)C=O>>C=O.CC/C=C\N  28 ± 1  71 ± 1
CCCC(N)C=O>>CCC/C(N)=C\O  8 ± 1  72 ± 1
CCCC(N)C=O>>N[C@H]1CCC[C@@H]1O  -6 ± 1  79 ± 1
CCCC(N)C=O>>NCCCCC=O  2 ± 1  99 ± 1
COC(=O)C(C=O)CC(C)C>>CO/C(O)=C(/C=O)CC(C)C  18 ± 1  64 ± 1
COC(=O)C(C=O)CC(C)C>>COC(=O)/C(=C\O)CC(C)C  -4 ± 1  64 ± 1
COC(=O)C(C=O)CC(C)C>>COC(=O)/C(=C/O)CC(C)C  2 ± 1  66 ± 1
COC(=O)C(C=O)CC(C)C>>CC(C)CC(=C=O)C=O.CO  33 ± 1  67 ± 1
COC(=O)C(C=O)CC(C)C>>C=O.COC(=O)/C=C/C(C)C  27 ± 1  74 ± 1
COC(=O)C(C=O)CC(C)C>>CC(C)C.COC(=O)C=C=O  17 ± 1  85 ± 1
O=CCCOC(F)(F)F>>C=CC=O.OC(F)(F)F  12 ± 1  63 ± 1
O=CCCOC(F)(F)F>>O/C=C\COC(F)(F)F  7 ± 1  70 ± 1
O=CCCOC(F)(F)F>>O=C(F)F.O=CCCF  12 ± 1  74 ± 1
O=CCCOC(F)(F)F>>FC1CCOC(F)(F)O1  -7 ± 1  80 ± 1
O=CCCOC(F)(F)F>>C=COC(F)(F)F.C=O  31 ± 1  86 ± 1
O=CCCOC(F)(F)F>>C=COC(F)(F)F.[CH]O  88 ± 1  90 ± 1
O=CCCOC(F)(F)F>>O=C(F)CCOC(F)F  -7 ± 1  94 ± 1
C#CCC(C)C=O>>C=C=CO/C=C/C  20 ± 1  52 ± 1
C#CCC(C)C=O>>C=C=C.C=CC=O  24 ± 1  56 ± 1
C#CCC(C)C=O>>C=C=C.CC=C=O  24 ± 1  70 ± 1
C#CCC(C)C=O>>CC1C=C=COC1  25 ± 1  73 ± 1
C#CCC(C)C=O>>C#CC/C(C)=C\O  8 ± 1  74 ± 1
C#CCC(C)C=O>>C[C@H]1C=C=C[C@@H]1O  43 ± 2  84 ± 1
C#CCC(C)C=O>>CC1=COC=CC1  -22 ± 1  84 ± 1
O=C[C@H](C[C@@H]1CO1)c1ccc(Cl)cc1>>CC(=O)CC(C=O)c1ccc(Cl)cc1  -30 ± 1  61 ± 2
O=C[C@H](C[C@@H]1CO1)c1ccc(Cl)cc1>>O=CCCC(C=O)c1ccc(Cl)cc1  -21 ± 1  64 ± 2
O=C[C@H](C[C@@H]1CO1)c1ccc(Cl)cc1>>O=CC(/C=C\CO)c1ccc(Cl)cc1  -8 ± 1  66 ± 1
O=C[C@H](C[C@@H]1CO1)c1ccc(Cl)cc1>>O=C/C(CC1CO1)=C1/C=CC(Cl)=CC1  27 ± 1  89 ± 1
CC(=O)CC(C=O)C[Si](C)(C)C>>CC1(O)CC(C[Si](C)(C)C)=CO1  4 ± 1  44 ± 1
CC(=O)CC(C=O)C[Si](C)(C)C>>CC1=C[C@H](C[Si](C)(C)C)[C@@H](O)O1  4 ± 1  46 ± 1
CC(=O)CC(C=O)C[Si](C)(C)C>>C=C1C[C@H](C[Si](C)(C)C)[C@@H](O)O1  7 ± 1  49 ± 1
CC(=O)CC(C=O)C[Si](C)(C)C>>C/C(O)=C\C(C=O)C[Si](C)(C)C  12 ± 1  70 ± 1
CC(=O)CC(C=O)C[Si](C)(C)C>>CC(=O)C/C(=C\O)C[Si](C)(C)C  6 ± 1  73 ± 1
NC(=O)C(C=O)CC(F)(F)F>>N=C=O.O/C=C/CC(F)(F)F  24 ± 1  42 ± 1
NC(=O)C(C=O)CC(F)(F)F>>N=C=O.O/C=C\CC(F)(F)F  24 ± 1  46 ± 1
NC(=O)C(C=O)CC(F)(F)F>>N=C(O)C(C=O)CC(F)(F)F  15 ± 1  49 ± 1
NC(=O)C(C=O)CC(F)(F)F>>N/C(O)=C(\C=O)CC(F)(F)F  6 ± 1  55 ± 1
NC(=O)C(C=O)CC(F)(F)F>>NC(=O)/C(=C\O)CC(F)(F)F  -4 ± 1  65 ± 1
NC(=O)C(C=O)CC(F)(F)F>>F.NC(=O)C(C=O)C=C(F)F  34 ± 1  73 ± 1
CC(C=O)C1CC1>>C/C=C\CC.[C-]#[O+]  -6 ± 1  68 ± 1
CC(C=O)C1CC1>>C/C=C\CCC=O  -6 ± 1  68 ± 1
CC(C=O)C1CC1>>C=CCC(C)C=O  -5 ± 1  68 ± 1
CC(C=O)C1CC1>>C=C(C)C(C)C=O  -8 ± 1  71 ± 2
CC(C=O)C1CC1>>C/C(=C/O)C1CC1  6 ± 1  74 ± 1
CC(C=O)C1CC1>>C/C(=C\O)C1CC1  7 ± 1  75 ± 1
CC(C=O)C1CC1>>C/C=C\O.C1=CC1  60 ± 1  76 ± 1
CC(C=O)C1CC1>>C=CC1CC1.C=O  32 ± 1  82 ± 1
CC(C=O)C1CC1>>C=O.CC=C1CC1  41 ± 1  86 ± 1
CC(C=O)C1CC1>>C[C@H]1[CH-][OH+][C@@H]2C[C@H]12  84 ± 1  92 ± 1
CC(=O)NCCC=O>>CC1(O)NCC=CO1  18 ± 1  41 ± 1
CC(=O)NCCC=O>>CC1=NCCC(O)O1  7 ± 1  45 ± 1
CC(=O)NCCC=O>>C=CC=O.CC(=N)O  31 ± 1  49 ± 1
CC(=O)NCCC=O>>C=CO.C=NC(C)=O  44 ± 1  55 ± 1
CC(=O)NCCC=O>>CC(=O)N1CCC1O  15 ± 1  63 ± 1
CC(=O)NCCC=O>>C.O=C=NCCC=O  18 ± 1  89 ± 1
O=CC(Cc1cccs1)OC(F)(F)F>>C=C1SC=CC1O/C=C/OC(F)(F)F  40 ± 1  57 ± 1
O=CC(Cc1cccs1)OC(F)(F)F>>C=O.FC(F)(F)O/C=C/c1cccs1  28 ± 1  71 ± 1
O=CC(Cc1cccs1)OC(F)(F)F>>O=CC(CC#CCC=S)OC(F)(F)F  52 ± 1  89 ± 1
O=CC(Cl)Cc1ccc(F)cc1>>Cl.O=C/C=C/c1ccc(F)cc1  11 ± 1  58 ± 1
O=CC(Cl)Cc1ccc(F)cc1>>FC1=C[C@H]2C3=C[C@@H]1O[C@@H]2[C@H](Cl)C3  50 ± 1  63 ± 1
O=CC(Cl)Cc1ccc(F)cc1>>C=O.Fc1ccc(/C=C/Cl)cc1  29 ± 1  72 ± 1
O=CC(Cl)Cc1ccc(F)cc1>>O=C[C@]1(Cl)C[C@]12C=CC(F)=CC2  38 ± 1  72 ± 2
COc1ccc(CC(C=O)[N+](=O)[O-])cc1>>COc1ccc(C[CH-][N+](=O)O)cc1.[C-]#[O+]  11 ± 1  46 ± 1
COc1ccc(CC(C=O)[N+](=O)[O-])cc1>>COc1ccc(/C=C/C=O)cc1.O=NO  9 ± 1  47 ± 1
COc1ccc(CC(C=O)[N+](=O)[O-])cc1>>COc1ccc(CC(C=O)ON=O)cc1  1 ± 1  66 ± 1